Computed reactions and their energies (gas phase, no zero-point energy; products apart; closed-shell steps only; ±0.8 kcal/mol)

product, reaction energy (kcal/mol)

**CP(C)[C@@H]1COC(=O)[C@@H]1CO**
C=O.CP(C)C1C=C(O)OC1	44.1  (loss of formaldehyde)
CP(C)C1COC(O)=C1CO	23.2  ([1,3] hydrogen shift)
CP1C[C@@]2(O)OC[C@@H]1[C@H]2CO	13.1

---

**CP(C)[C@@H]1COC(=O)[C@H]1C(N)=O**
CP(C)[C@@H]1COC(=O)[C@H]1C(=N)O	16.3  ([1,3] hydrogen shift)
CP(C)C1C=C(O)OC1.N=C=O	43.5  (loss of isocyanic acid)
CP(C)C(CO)C1C(=O)NC1=O	27.2
CP(C)C1COC(=O)/C1=C(\[NH3+])[O-]	24.1  ([1,3] hydrogen shift)
CP(C)C1COC(O)=C1C(N)=O	20.7  ([1,3] hydrogen shift)
CP(C)C(CO)C(=C=O)C(N)=O	29.5
CP(C)[C@H](C=O)[C@@H](C=O)C(N)=O	23.6
CP(C)C1COC(=O)C1.N=C=O	19.5  (loss of isocyanic acid)

---

**CS[C@@H]1C(=O)OC[C@H]1c1ccco1**
C=S.OC1=CC(c2ccco2)CO1	49.8
CSC(=C=O)C(CO)c1ccco1	28.9
CS[C@H](C=O)[C@@H](C=O)c1ccco1	23.3
CSC1C(=O)OC/C1=C1\C=CCO1	13.4  ([1,5] hydrogen shift)
O=C1OC[C@@H]2[C@@H]1SC[C@H]1C=C[C@H]2O1	62.8